Calculated relative energies of isomers, kcal/mol (gas phase, no zero-point energy; best shapes found)

| isomer | energy |
|---|---|
| C[C@@H]1C(=O)[C@@]12N=CN=C2Cl | 0.0 |
| O=C1CC[C@@]23N=C(Cl)[C@@H]2N13 | 18.0 ± 0.8 |
| CCC(=O)C1=NC2=NC21Cl | 38.3 ± 0.7 |
| C/C=C(\O)C1=C(Cl)N=C=N1 | 49.5 ± 2.1 |

| isomer | energy |
|---|---|
| C=C(C)P1CCC1Cl | 0.0 |
| CC(C)=PC/C=C/Cl | 5.6 ± 0.6 |
| C=CC(Cl)P=C(C)C | 6.6 ± 0.6 |
| C=CC(Cl)PC(=C)C | 8.3 ± 0.6 |

| isomer | energy |
|---|---|
| CBOC(F)CS | 0.0 |
| BOC(C)(F)CS | 8.4 ± 0.5 |
| C[BH2-]/[O+]=C(/F)CS | 39.1 ± 0.5 |
| C[BH2-][OH+]C1(F)CS1 | 61.8 ± 0.5 |

| isomer | energy |
|---|---|
| C[C@@H]1C[C@@]12NCOC2=N | 0.0 |
| C[C@@H]1C[C@@]1(C#N)NCO | 4.8 ± 0.6 |
| C=CCC(=C=N)NCO | 30.0 ± 0.6 |

| isomer | energy |
|---|---|
| C/N=C\O/N=C(/C)N | 0.0 |
| C/N=C/ONC(C)=N | 5.0 ± 0.6 |
| C=NC(ON)C(C)=N | 19.1 ± 0.6 |
| C=N[C@@H]1ON[C@@]1(C)N | 22.0 ± 0.6 |
| C=[N+]=CC(C)(N)N[O-] | 52.0 ± 2.1 |
| C=NC(O[NH-])C(C)=[NH2+] | 67.2 ± 0.6 |

| isomer | energy |
|---|---|
| C/C=N/C(=C/N)C(=N)CC | 0.0 |
| C/C=N/C(C=N)=C(\N)CC | 2.2 ± 0.7 |
| C/C=N/C(=C/N)C1(N)CC1 | 21.2 ± 0.7 |
| C[C@@H]1N=C(C2(N)CC2)[C@H]1N | 24.3 ± 0.7 |